[1,4] hydrogen shift, calculated (gas phase, no zero-point energy; closed-shell steps only; ±0.6 kcal/mol)

reaction energy, barrier in kcal/mol
C=C[C@H]1PC=C(Cl)[C@@]1(C)N>>C=C[C@H]1P=C[C-](Cl)[C@@]1(C)[NH3+]  30.3  33.4
CC1OC(=C=N)C[SiH2]1>>CC1[O+]=C(C=N)C[SiH-]1  27.5  58.5
CSC=C(F)F>>C=[S+][CH-]C(F)F  26.2  55.3
NC#C/C(=N\N)C(N)F>>N=N/C(=C/[C]N)C(N)F  26.2  46.2
COC#CC[C@H]1C[C@@H]1Br>>C=[O+]/[C-]=C/C[C@H]1C[C@@H]1Br  43.0  65.6
C=C=C1CCCN1>>C=C[C-]1CCC=[NH+]1  10.7  71.0